Calculated reactions and barriers (gas phase, electronic energies; products apart; machine-learned potential, ±3 kJ/mol)

reactant: ON1CCN[NH:3]/C1=C\[CH2:2][NH2:1]
product: ON1CCN[N:3]=C1C=[CH2:2].[NH3:1]
bonds: broken N1–C2, N3–H4; formed N1–H4
barrier: 133 kJ/mol
reaction energy: -1 kJ/mol

reactant: NC/[CH:1]=[C:2]1/N(O)CCN[NH:3]1
product: NC[C@@H:1]1[C@H:2]2N(O)CCN[N:3]12
bonds: broken N3–H4; formed C1–N3, C2–H4
barrier: 322 kJ/mol
reaction energy: +81 kJ/mol